Partners for FC(F)(F)c1ccc(CCl)cc1: lowest computed barriers found (gas phase, electronic energies; reactants and products apart; ±1 kcal/mol)

| partner | products | barrier (kcal/mol) | reaction energy (kcal/mol) |
|---|---|---|---|
| borane | B[C@@H]1C=C(C(F)(F)F)C=C[C@H]1CCl | 10.1 | -1.5 |
| phosphaethene | FC(F)(F)C1=C[C@@H]2CP[C@H]1C=C2CCl | 17.6 | -11.4 |
| methyl azide | CN1N=N[C@@H]2C(CCl)=CC=C(C(F)(F)F)[C@@H]21 | 30.8 | 3.2 |
| 1,3-butadiene | C=C[C@@H]1C[C@]2(C(F)(F)F)C=C[C@@]1(CCl)C=C2 | 32.2 | 0.4 |
| hydroxyborane | OBC1(CCl)C=CC(C(F)(F)F)=CC1 | 38.4 | -0.3 |
| boron trifluoride | FB(F)Cl.FCc1ccc(C(F)(F)F)cc1 | 40.8 | 21.6 |
| hydrogen cyanide | FC(F)(F)[C@]12C=C[C@](CCl)(C=C1)N=C2 | 43.7 | 20.0 |